Isomers, calculated energies in eV (gas phase, no zero-point energy; best shapes found)

isomer,energy
C[SiH2]C(=S)C#N,0.00
C[SiH]1SC1=C=N,0.13 ± 0.02
C/[SiH]=C(\S)C#N,0.45 ± 0.02
C[SiH2]N=C=C=S,0.93 ± 0.09